Easiest reactions found, calculated (electronic energies, gas phase; reactants and products apart; closed-shell steps only)

Reactant: CS(=O)CC1CO1
Product: [CH2-][S+](C)OCC=O
Reaction energy: 15.5 ± 0.5 kcal/mol
Barrier: 42.2 ± 0.5 kcal/mol

Reactant: CS(=O)CC1CO1
Product: C[S+](O)[CH-]C1CO1
Reaction energy: 25.8 ± 0.5 kcal/mol
Barrier: 48.4 ± 0.5 kcal/mol

Reactant: CS(=O)CC1CO1
Product: [CH2-][S+](O)CC1CO1
Reaction energy: 28.1 ± 0.5 kcal/mol
Barrier: 50.3 ± 0.5 kcal/mol

Reactant: CS(=O)CC1CO1
Product: C=COCOSC
Reaction energy: -4.8 ± 0.5 kcal/mol
Barrier: 57.2 ± 0.6 kcal/mol

Reactant: CS(=O)CC1CO1
Product: CS(=O)CCC=O
Reaction energy: -23.1 ± 0.5 kcal/mol
Barrier: 59.0 ± 2.1 kcal/mol

Reactant: CS(=O)CC1CO1
Product: CS(=O)/C=C/CO
Reaction energy: -10.4 ± 0.5 kcal/mol
Barrier: 61.0 ± 0.5 kcal/mol

Reactant: CS(=O)CC1CO1
Product: CC(=O)CS(C)=O
Reaction energy: -29.4 ± 0.5 kcal/mol
Barrier: 61.4 ± 2.1 kcal/mol

Reactant: CSC(C)[SiH3].N1=C(C2=NN2)N1
Product: CSC(C)[SiH2]NC(=N)C1=NN1
Reaction energy: -107.2 ± 0.8 kcal/mol
Barrier: 11.0 ± 0.8 kcal/mol

Reactant: CSC(C)[SiH3].N1=C(C2=NN2)N1
Product: CS[C@H](C)[SiH2]N1N[C@@H]1C1=NN1
Reaction energy: -54.1 ± 0.8 kcal/mol
Barrier: 28.3 ± 0.8 kcal/mol

Reactant: CSC(C)[SiH3].N1=C(C2=NN2)N1
Product: CSC(C)[SiH2]N1[NH2+]/C1=C1/[N-]N1
Reaction energy: -8.8 ± 0.8 kcal/mol
Barrier: 40.1 ± 0.8 kcal/mol

Reactant: CCC(=O)[C@H](C)[C@](C)(N)CN
Product: C=C(CN)C(C)C(=O)CC.N
Reaction energy: 17.1 ± 0.8 kcal/mol
Barrier: 67.4 ± 0.8 kcal/mol

Reactant: CCC(=O)[C@H](C)[C@](C)(N)CN
Product: C/C=C(\O)[C@H](C)[C@](C)(N)CN
Reaction energy: 11.6 ± 0.8 kcal/mol
Barrier: 76.0 ± 0.8 kcal/mol

Reactant: CCC(=O)[C@H](C)[C@](C)(N)CN
Product: CC(=N)CN.CCC(=O)CC
Reaction energy: 15.8 ± 0.8 kcal/mol
Barrier: 95.3 ± 0.8 kcal/mol